Computed reactions, easiest found (gas phase, no zero-point energy; relative to separate molecules; products in contact; machine-learned potential)

product, barrier, reaction energy (kcal/mol)

Reactions of CC1SC=C1F
C/C=C(\F)C=S	26.5 ± 0.4	-6.1 ± 0.4  (ring opening)
C/C=C(/F)C=S	33.4 ± 2.0	-3.8 ± 0.5  (ring opening)
CC1=[S+][CH-]C1F	61.9 ± 0.4	+43.3 ± 0.4  ([1,2] hydrogen shift)
C=CC(F)C=S	78.6 ± 0.4	+2.7 ± 0.4
CC1S/C1=C/F	90.3 ± 0.4	+6.7 ± 0.4

---

Reactions of C1=CCC=C1.CCC1=CC(=O)OC1=O
CC[C@]12C(=O)OC(=O)[C@H]1[C@@H]1C=C[C@H]2C1	13.0 ± 0.6	-27.6 ± 0.6  ([4+2] cycloaddition)
C/C=C1/C(=O)OC(=O)[C@H]1[C@H]1C=CCC1	29.5 ± 0.6	-18.7 ± 0.6  (addition)
CCC1=C2OC(=O)[C@H]1[C@H]1CC=C[C@H]1O2	56.9 ± 0.6	+50.5 ± 0.6  ([4+2] cycloaddition)
CCC1=C=C(OC2CC=CC2)OC1=O	74.9 ± 0.6	+51.5 ± 0.6  (addition)
CCC1=CC(=O)O[C@]1(O)[C@@H]1C=C=CC1	95.0 ± 0.7	+59.7 ± 2.1  (addition)

---

Reactions of COC1=CC(=O)OC1=O.CS
COC1=CC(=O)OC1(O)SC	39.8 ± 0.8	-5.5 ± 0.8  (addition)
COC1(SC)CC(=O)OC1=O	43.4 ± 0.8	-16.5 ± 0.8  (addition)
CO/C(=C/C(=O)O)C(=O)SC	52.0 ± 0.8	-7.5 ± 0.8
C=[SH+].COc1cc(O)oc1[O-]	64.9 ± 2.1	+58.7 ± 2.1  (hydrogen transfer between molecules)